[1,4] shift of a group: 4 computed examples (gas phase, electronic energies; closed-shell steps only; ±0.7 kcal/mol)

reaction energy, barrier in kcal/mol
CC#CN1CCOC(Cl)N1Br | C/C(Br)=[C-]/[N+]1=NC(Cl)OCC1 | -2.6 | 26.4
CC1NC[S+]([B-]2(C=N)COC2)P1 | CC1NCS[B-]2(C=N)C[O+](C2)P1 | +22.3 | 46.1
C=C1CNCCN1SC | CCC1=[N+]([S-])CCNC1 | -6.0 | 56.0
C=C(NSC)SNC | CC/C(=[NH+]\[S-])SNC | -6.5 | 55.3